Lowest calculated barriers found (electronic energies, gas phase; relative to separate molecules; products apart, ions in contact; closed-shell steps only)

{
  "reactant": "CCCC1N=C1C",
  "reactions_kj_mol": [
    {
      "product": "C[C]/N=C\\CCC",
      "barrier": 225,
      "reaction_energy": 58,
      "error": 2,
      "type": "ring opening"
    },
    {
      "product": "C=CCC.CC#N",
      "barrier": 290,
      "reaction_energy": -58,
      "error": 2
    },
    {
      "product": "CC/C=C\\C(C)=N",
      "barrier": 308,
      "reaction_energy": -84,
      "error": 2
    },
    {
      "product": "CCCC1CC1=N",
      "barrier": 335,
      "reaction_energy": 9,
      "error": 9
    }
  ]
}


{
  "reactant": "C=C(C)NC.FCC(F)CBr",
  "reactions_kj_mol": [
    {
      "product": "CNC(C)(C)[C@H](Br)[C@@H](F)CF",
      "barrier": 244,
      "reaction_energy": -61,
      "error": 3,
      "type": "addition"
    },
    {
      "product": "CN[C@H](C)C[C@H](Br)[C@@H](F)CF",
      "barrier": 372,
      "reaction_energy": -75,
      "error": 3,
      "type": "addition"
    }
  ]
}


{
  "reactant": "CB/N=C(\\F)Cl.CSCC(N)F",
  "reactions_kj_mol": [
    {
      "product": "C/[BH-]=N/[C@](F)(Cl)[NH2+][C@@H](F)CSC",
      "barrier": 64,
      "reaction_energy": 17,
      "error": 4,
      "type": "addition"
    }
  ]
}


{
  "reactant": "C[C@H]1S[C@@H](O)CC[C@H]1N",
  "reactions_kj_mol": [
    {
      "product": "C[C@@H](S)[C@H](N)CCC=O",
      "barrier": 226,
      "reaction_energy": 44,
      "error": 3
    },
    {
      "product": "C[CH-][SH+]C(O)CCC=N",
      "barrier": 398,
      "reaction_energy": 304,
      "error": 3
    },
    {
      "product": "CCSC(O)CCC=N",
      "barrier": 434,
      "reaction_energy": 60,
      "error": 3
    },
    {
      "product": "CC[C@H](O)S[C@H](C)C=N",
      "barrier": 463,
      "reaction_energy": 69,
      "error": 3
    }
  ]
}


{
  "reactant": "CC(=O)OC(=[NH2+])c1ccccc1",
  "reactions_kj_mol": [
    {
      "product": "CC(=[OH+])OC(=N)c1ccccc1",
      "barrier": 205,
      "reaction_energy": 132,
      "error": 4,
      "type": "[1,5] hydrogen shift"
    },
    {
      "product": "CC#[O+].N=C(O)c1ccccc1",
      "barrier": 254,
      "reaction_energy": 185,
      "error": 4
    }
  ]
}


{
  "reactant": "C=CC(=O)O.N/C(Cl)=C(\\F)Cl",
  "reactions_kj_mol": [
    {
      "product": "N=C(Cl)C(F)(Cl)CCC(=O)O",
      "barrier": 70,
      "reaction_energy": -152,
      "error": 3,
      "type": "addition"
    },
    {
      "product": "[NH2+]=C(Cl)C(F)(Cl)C/C=C(\\[O-])O",
      "barrier": 70,
      "reaction_energy": 62,
      "error": 3,
      "type": "addition"
    },
    {
      "product": "C=CC(=O)O[C@](N)(Cl)[C@H](F)Cl",
      "barrier": 92,
      "reaction_energy": -80,
      "error": 3,
      "type": "addition"
    },
    {
      "product": "C=CC(O)(O)C(F)(Cl)C(=N)Cl",
      "barrier": 113,
      "reaction_energy": -16,
      "error": 3,
      "type": "addition"
    },
    {
      "product": "C[C@H](C(=O)O)[C@](F)(Cl)C(=N)Cl",
      "barrier": 113,
      "reaction_energy": -147,
      "error": 3,
      "type": "addition"
    },
    {
      "product": "C[C@H](C(=O)O)[C@@](F)(Cl)C(=N)Cl",
      "barrier": 121,
      "reaction_energy": -140,
      "error": 3,
      "type": "addition"
    },
    {
      "product": "C=CC(=O)O[C@](F)(Cl)[C@H](N)Cl",
      "barrier": 172,
      "reaction_energy": -89,
      "error": 3,
      "type": "addition"
    },
    {
      "product": "C=CC(=O)N/C(Cl)=C(\\F)Cl.O",
      "barrier": 206,
      "reaction_energy": 23,
      "error": 3
    }
  ]
}


{
  "reactant": "CCSC(C)Cl.FC1N=N[C]S1",
  "reactions_kj_mol": [
    {
      "product": "CCSC(C)Cl.Fc1n[nH+][c-]s1",
      "barrier": 58,
      "reaction_energy": -209,
      "error": 4,
      "type": "hydrogen shift, carried by another molecule"
    }
  ]
}


{
  "reactant": "C=C1CON1.C=CC#CCl",
  "reactions_kj_mol": [
    {
      "product": "ClC#CCCCC1=NOC1",
      "barrier": 93,
      "reaction_energy": -161,
      "error": 3,
      "type": "addition"
    },
    {
      "product": "C=C/C(=C\\Cl)CC1=NOC1",
      "barrier": 97,
      "reaction_energy": -252,
      "error": 3,
      "type": "addition"
    },
    {
      "product": "ClC1=C=CCC2(CON2)C1",
      "barrier": 119,
      "reaction_energy": -109,
      "error": 3,
      "type": "[4+2] cycloaddition"
    },
    {
      "product": "C=C1CO[NH+]1CC=C=[C-]Cl",
      "barrier": 127,
      "reaction_energy": 118,
      "error": 3,
      "type": "addition"
    },
    {
      "product": "ClC1=C=CCCC12CON2",
      "barrier": 140,
      "reaction_energy": -105,
      "error": 3,
      "type": "[4+2] cycloaddition"
    }
  ]
}


{
  "reactant": "CC1(C)C2[SiH2]CNN21",
  "reactions_kj_mol": [
    {
      "product": "CC(C)=[N+]1[CH-][SiH2]CN1",
      "barrier": 193,
      "reaction_energy": 53,
      "error": 3,
      "type": "ring opening"
    }
  ]
}


{
  "reactant": "OC1(/C(F)=N/S)C=CN1",
  "reactions_kj_mol": [
    {
      "product": "N=C/C=C(O)\\C(F)=N\\S",
      "barrier": 102,
      "reaction_energy": -90,
      "error": 3,
      "type": "ring opening"
    },
    {
      "product": "N=CCC(=O)/C(F)=N/S",
      "barrier": 226,
      "reaction_energy": -105,
      "error": 3
    }
  ]
}


{
  "reactant": "C[C@H](Br)[C@@H](O)ON",
  "reactions_kj_mol": [
    {
      "product": "Br.C=CC(O)ON",
      "barrier": 252,
      "reaction_energy": 101,
      "error": 2,
      "type": "loss of hydrogen bromide"
    },
    {
      "product": "Br.C/C=C(/O)ON",
      "barrier": 256,
      "reaction_energy": 91,
      "error": 2,
      "type": "loss of hydrogen bromide"
    },
    {
      "product": "CC(Br)C=O.NO",
      "barrier": 265,
      "reaction_energy": 67,
      "error": 2
    },
    {
      "product": "C/C(Br)=C\\ON.O",
      "barrier": 289,
      "reaction_energy": 92,
      "error": 2,
      "type": "loss of water"
    },
    {
      "product": "NOC(O)CCBr",
      "barrier": 329,
      "reaction_energy": 2,
      "error": 2
    }
  ]
}


{
  "reactant": "NC(O)=C=C=C=NC#CF",
  "reactions_kj_mol": [
    {
      "product": "NC(=O)C=C=C=NC#CF",
      "barrier": 115,
      "reaction_energy": -140,
      "error": 3,
      "type": "[1,3] hydrogen shift"
    },
    {
      "product": "N.O=C=C=C=C=NC#CF",
      "barrier": 166,
      "reaction_energy": 74,
      "error": 9,
      "type": "loss of ammonia"
    },
    {
      "product": "N=C(O)C=C=C=NC#CF",
      "barrier": 189,
      "reaction_energy": -90,
      "error": 3,
      "type": "[1,3] hydrogen shift"
    },
    {
      "product": "NC1(O)C#CC2=NC2=C1F",
      "barrier": 206,
      "reaction_energy": 110,
      "error": 3
    }
  ]
}